Easiest reactions found, calculated (gas phase, electronic energies; products apart; closed-shell steps only)

product, barrier, reaction energy (eV)

Reactions of OC/C=C/C[SiH3]
OCCC1C[SiH2]1	2.40 ± 0.02	+0.46 ± 0.02
C=CC=C.O[SiH3]	2.63 ± 0.02	-0.47 ± 0.02  (loss of butadiene)
OCC1CC[SiH2]1	2.87 ± 0.09	-0.15 ± 0.02
[SiH3]CCC1CO1	3.17 ± 0.02	+0.49 ± 0.02
C=CC[SiH3].C=O	3.32 ± 0.09	+0.87 ± 0.02  (loss of formaldehyde)
C=C=CC[SiH3].O	3.52 ± 0.02	+1.00 ± 0.02  (loss of water)
C=C/C=C\[SiH3].O	3.60 ± 0.02	+0.41 ± 0.02  (loss of water)


Reactions of OCC/C=C\C[SiH3]
C=CCC[SiH3].C=O	2.13 ± 0.02	+0.97 ± 0.02  (loss of formaldehyde)
C=CC([SiH3])CCO	2.20 ± 0.02	+0.14 ± 0.02  ([1,3] shift of a group)
CC/C=C\C[SiH2]O	3.09 ± 0.02	-1.84 ± 0.02
C=C/C=C\C[SiH3].O	3.11 ± 0.02	+0.39 ± 0.02  (loss of water)
[SiH3]CC1CCCO1	3.20 ± 0.02	-0.41 ± 0.02
[SiH3]CCC1CCO1	3.25 ± 0.02	+0.41 ± 0.02


Reactions of CC/C=C/C[SiH3]
CCCC1C[SiH2]1	2.38 ± 0.02	+0.47 ± 0.02
CCC1CC[SiH2]1	2.82 ± 0.09	-0.13 ± 0.02
C/C=C/CC[SiH3]	3.53 ± 0.02	+0.04 ± 0.02  ([1,3] hydrogen shift)


Reactions of CC(C)(C)/C=C/C[SiH3]
CC(C)(C)C1CC[SiH2]1	2.82 ± 0.09	-0.13 ± 0.02
C[SiH2]/C=C/C(C)(C)C	4.61 ± 0.03	-0.44 ± 0.02


Reactions of FC(F)(F)/C=C/C[SiH3]
FC(F)(F)CC1C[SiH2]1	2.43 ± 0.03	+0.34 ± 0.02
C=CC=C(F)F.F[SiH3]	2.73 ± 0.03	-0.18 ± 0.02
C=CC([SiH3])C(F)(F)F	2.96 ± 0.02	+0.06 ± 0.02  ([1,3] shift of a group)
F.FC(F)=C/C=C\[SiH3]	3.64 ± 0.03	+1.18 ± 0.02  (loss of hydrogen fluoride)
F.FC(F)=C/C=C/[SiH3]	3.66 ± 0.03	+1.12 ± 0.02  (loss of hydrogen fluoride)
F.FC(F)=C=CC[SiH3]	3.73 ± 0.03	+2.07 ± 0.02  (loss of hydrogen fluoride)
F[C@H]1[C@H](C[SiH3])C1(F)F	3.75 ± 0.02	+1.40 ± 0.02


Reactions of C/C=C\C[SiH3]
C=CC(C)[SiH3]	2.14 ± 0.02	+0.10 ± 0.02  ([1,3] shift of a group)
CCC1C[SiH2]1	2.42 ± 0.02	+0.46 ± 0.02
C=CC=C.[SiH4]	2.68 ± 0.02	+1.27 ± 0.02  (loss of butadiene)
C=C/C=C\[SiH3].[H][H]	3.03 ± 0.02	+1.50 ± 0.02  (loss of hydrogen)
C1=CC[SiH2]C1.[H][H]	3.42 ± 0.02	+0.52 ± 0.02  (loss of hydrogen)
C/C=C\C=[SiH2].[H][H]	3.92 ± 0.02	+2.19 ± 0.02  (loss of hydrogen)


Reactions of CN(C)/C=C/C[SiH3]
CN(C)CC1C[SiH2]1	2.52 ± 0.02	+0.62 ± 0.02
C=CC([SiH3])N(C)C	3.09 ± 0.09	+0.40 ± 0.02  ([1,3] shift of a group)
C[SiH2]/C=C/N(C)C	4.26 ± 0.02	-0.60 ± 0.02


Reactions of N#C/C=C/C[SiH3]
N=C=CC1C[SiH2]1	3.21 ± 0.02	+1.64 ± 0.02
N=C=C/C=C\[SiH3]	4.15 ± 0.02	+1.08 ± 0.02  ([1,5] hydrogen shift)
C/C=C(\[SiH3])C#N	4.61 ± 0.02	-0.02 ± 0.02
N=C=C=CC[SiH3]	4.75 ± 0.02	+1.70 ± 0.02